Calculated reactions, lowest barriers found (electronic energies, gas phase; reactants and products apart; closed-shell steps only; from a machine-learned potential)

N=C=C(C=O)C(S)S[SiH3]

| product | barrier (kJ/mol) | reaction energy (kJ/mol) |
|---|---|---|
| N#C/C(=C\O)C(S)S[SiH3] | 105 ± 3 | -78 ± 3 |
| N#C/C(C=O)=C\S.[SiH3]S | 126 ± 3 | -35 ± 3 |
| N#C/C(C=O)=C/S.[SiH3]S | 139 ± 3 | -35 ± 3 |
| O=CC(/C=[NH+]\[SiH2][S-])=C\S | 144 ± 3 | -115 ± 3 |
| N=C=C1CO[SiH2]SC1S | 158 ± 3 | -148 ± 3 |
| N=C=C(C=O)C=S.[SiH3]S | 172 ± 3 | 64 ± 3 |
| NC#CC=O.[SiH3]SC=S | 180 ± 3 | 137 ± 3 |

CC1=C=CCC(S)=C1

| product | barrier (kJ/mol) | reaction energy (kJ/mol) |
|---|---|---|
| C#C/C(C)=C\C(=C)S | 116 ± 3 | -28 ± 2 |
| CC1=C=CCC(=S)C1 | 227 ± 2 | -11 ± 2 |
| CC1=CC(S)CC#C1 | 231 ± 2 | 60 ± 2 |

C=C/C(C)=C\C1NN=CC1=C

| product | barrier (kJ/mol) | reaction energy (kJ/mol) |
|---|---|---|
| CC1=CCCc2cn[nH]c2C1 | 242 ± 3 | -179 ± 3 |
| C=C=C[N-]/[NH+]=C\C=C(\C)C=C | 306 ± 4 | 184 ± 3 |

ClPCC1CCC1

| product | barrier (kJ/mol) | reaction energy (kJ/mol) |
|---|---|---|
| C=C1CCC1.PCl | 236 ± 2 | 131 ± 2 |
| Cl.P=CC1CCC1 | 265 ± 2 | 149 ± 2 |
| C=C.C=CCPCl | 294 ± 9 | 96 ± 2 |
| CC/C=C/CPCl | 320 ± 9 | -22 ± 2 |
| CCCC1CP1Cl | 325 ± 2 | -40 ± 2 |
| ClCPC1CCC1 | 339 ± 2 | 75 ± 2 |
| C1CCC1.C=PCl | 383 ± 9 | 98 ± 2 |

C#CC(=N\NCN)/C(C)=C/O

| product | barrier (kJ/mol) | reaction energy (kJ/mol) |
|---|---|---|
| C=C=C(/N=N/CN)/C(C)=C/O | 170 ± 3 | 34 ± 3 |
| C#CC(=N\[N-]C[NH3+])/C(C)=C/O | 232 ± 3 | 223 ± 3 |
| C=C1/C(=N\NCN)C1(C)C=O | 268 ± 3 | 50 ± 3 |
| C#CC(=N\N)/C(C)=C/O.C=N | 282 ± 3 | 88 ± 3 |
| C#C/C(=N\NCN)C(C)C=O | 307 ± 3 | -13 ± 3 |
| C=C1NCNN=C1/C(C)=C/O | 324 ± 9 | -114 ± 3 |

CS(=O)(=O)CPC(F)F

| product | barrier (kJ/mol) | reaction energy (kJ/mol) |
|---|---|---|
| C=S(C)(=O)OPC(F)F | 225 ± 3 | 176 ± 3 |
| CS(=O)(O)=CPC(F)F | 245 ± 3 | 154 ± 3 |
| CS(=O)(=O)C/P=C/F.F | 247 ± 3 | 77 ± 3 |
| CS(=O)(=O)C/P=C\F.F | 260 ± 3 | 78 ± 3 |
| C=S(=O)(O)CPC(F)F | 267 ± 3 | 196 ± 3 |
| CS(=O)(=O)C[PH](F)=CF | 288 ± 3 | 53 ± 3 |
| CS1(=O)(O)CPC1(F)F | 325 ± 3 | 234 ± 3 |
| CS(=O)CP(O)C(F)F | 376 ± 3 | -20 ± 3 |

FC(F)CPc1ccco1

| product | barrier (kJ/mol) | reaction energy (kJ/mol) |
|---|---|---|
| FC(F)CP1[C@@H]2C=CO[C@@H]21 | 226 ± 9 | 73 ± 3 |
| F.F/C=C/Pc1ccco1 | 279 ± 3 | 85 ± 3 |
| C=C(F)F.P=C1CC=CO1 | 303 ± 3 | 194 ± 3 |
| FC1(F)CPC12C=CCO2 | 318 ± 3 | 68 ± 3 |
| FC(F)[C@@H]1P[C@@]12C=CCO2 | 320 ± 3 | 93 ± 3 |

C=CN(C)OC(C)F

| product | barrier (kJ/mol) | reaction energy (kJ/mol) |
|---|---|---|
| C/C=N/C.CC(=O)F | 120 ± 3 | -170 ± 2 |
| C/C=N\C.CC(=O)F | 149 ± 3 | -155 ± 2 |
| C=CN=C.CC(O)F | 231 ± 2 | -72 ± 2 |

CPc1ccc(C)cc1

| product | barrier (kJ/mol) | reaction energy (kJ/mol) |
|---|---|---|
| C/P=C1\C=CC(C)=CC1 | 293 ± 3 | 115 ± 3 |

C#C/C(O)=C\O.ONC(S)PCl

| product | barrier (kJ/mol) | reaction energy (kJ/mol) |
|---|---|---|
| C=C=C(O)[C@@H](O)S[C@@H](NO)PCl | 147 ± 4 | -90 ± 4 |
| C=C=C(O)[C@@H](O)N(O)[C@@H](S)PCl | 189 ± 4 | -83 ± 4 |

C/N=C(\F)C(=S)ON

| product | barrier (kJ/mol) | reaction energy (kJ/mol) |
|---|---|---|
| C/N=C(\F)C(=O)SN | 167 ± 9 | -171 ± 2 |
| C/N=C1\NOC1=S.F | 201 ± 2 | 66 ± 2 |
| CN1[S+]2[C-](ON)C12F | 243 ± 9 | 159 ± 2 |
| C=N/C(F)=C(/S)ON | 291 ± 2 | 78 ± 2 |
| CNC(F)=C=S.N=O | 301 ± 3 | 241 ± 2 |
| C/N=C(\F)[C]S.N=O | 353 ± 2 | 337 ± 2 |

C/C=C1\C[C@@H]2C(=O)C[C@@H]2N1C

| product | barrier (kJ/mol) | reaction energy (kJ/mol) |
|---|---|---|
| CC/C(CC1C=CC1=O)=N\C | 221 ± 3 | 70 ± 3 |
| C/C=C1\C[C@]2(C=O)C[C@@H]2N1C | 346 ± 3 | 29 ± 3 |